Partners for CC(=O)NC(=O)O: lowest computed barriers found (electronic energies, gas phase; relative to separate molecules; products in contact; from a machine-learned potential, ±3 kJ/mol)

| partner | products | barrier (kJ/mol) | reaction energy (kJ/mol) |
|---|---|---|---|
| pyrrole | C1=C[NH+]=CC1.CC(=O)NC(=O)[O-] | 118 | +91 |
| 1,3-butadiene | C=CC(C)OC(=O)NC(C)=O | 157 | -36 |
| formonitrile oxide | CC(=O)NC(=O)O/C=N\O | 58 | -79 |
| dimethylamine | CN(C)C(C)(O)NC(=O)O | 152 | -15 |
| methylamine | CNC(C)(O)NC(=O)O | 150 | -25 |